Computed reactions and their energies (electronic energies, gas phase; products apart; closed-shell steps only; ±0.6 kcal/mol)

Reactions of CC(C)(F)C(C)(Br)CCl
* Br.C=C(CCl)C(C)(C)F, ΔE 21.2 kcal/mol
* C=C(C)C(C)(Br)CCl.F, ΔE 14.0 kcal/mol
* CC(F)(Br)C(C)(C)CCl, ΔE 0.9 kcal/mol
* CC(C)(F)C(CCl)CBr, ΔE 1.6 kcal/mol
* CCC(Cl)(Br)C(C)(C)F, ΔE 2.2 kcal/mol

---

Reactions of C[C@H]1C[C@@]2(N)CN[C@@H]1O2
* C[C@H]1CC(=N)CN[C@@H]1O, ΔE 1.9 kcal/mol
* C[C@@H]1C=NC[C@@](N)(O)C1, ΔE 1.0 kcal/mol
* CCCC1(N)CN=CO1, ΔE -1.4 kcal/mol